Computed reactions, easiest found (gas phase, no zero-point energy; reactants and products apart; machine-learned potential, ±0.5 kcal/mol)

reaction, reaction energy, barrier (kcal/mol)
COC(C)=O.P>>COC(C)(O)P  7.1  54.3
COC(C)=O.P>>CC(=O)P.CO  15.5  61.2
COC(C)=O.P>>COC(C)OP  -0.4  67.5
COC(C)=O.P>>CC=O.COP  11.9  72.8
CC(C)=O.P>>CC(C)(O)P  -8.2  47.6
CC(C)=O.P>>CC(C)OP  -15.0  63.7
CC(C)=O.P>>C.CC(=O)P  -0.3  76.7
COCCC=O.P>>COCCC(O)P  -11.8  44.0
COCCC=O.P>>COCCCOP  -17.1  61.7
COCCC=O.P>>CCOC.O=CP  2.2  76.7
CC(=O)C(C)(C)C.P>>CC(C)(C)C(C)(O)P  -6.5  46.6
CC(=O)C(C)(C)C.P>>CC(OP)C(C)(C)C  -15.5  64.3
CC(=O)C(C)(C)C.P>>CC(=O)P.CC(C)C  2.3  70.6
CC(=O)C(C)(C)C.P>>C.CC(C)(C)C(=O)P  -0.7  76.9